Calculated reactions (gas phase, electronic energies; closed-shell steps only)

CC1=NCC(=O)C1(O)CF

| product | barrier (kcal/mol) | kind |
|---|---|---|
| CC(/N=C\C=O)=C(\O)CF | 68.2 ± 0.7 |  |
| C[C@]12NCC(=O)[C@@]1(CF)O2 | 71.3 ± 0.7 |  |
| C/C(=N/C[C]O)C(=O)CF | 72.0 ± 0.7 |  |
| CC1=NC=C(O)C1(O)CF | 72.8 ± 0.7 |  |
| CC1=NCC(=O)/C1=C/F.O | 75.9 ± 0.7 | loss of water |

---

CNN(C)CCF

| product | barrier (kcal/mol) | kind |
|---|---|---|
| C=N.CNCCF | 69.6 ± 0.5 |  |
| C=NCCF.CN | 70.2 ± 0.5 | loss of methylamine |
| CN1CCCN1.F | 91.4 ± 0.6 | loss of hydrogen fluoride |

---

C=C(C)C(=O)C(C)OC

| product | barrier (kcal/mol) | kind |
|---|---|---|
| C=C(C)/C(O)=C/C.C=O | 58.0 ± 0.4 | loss of formaldehyde |
| CC1OCC(C)(C)C1=O | 60.1 ± 2.0 |  |
| C=C(C)/C(O)=C\C.C=O | 61.4 ± 0.4 | loss of formaldehyde |
| COC1CC(C)(C)C1=O | 66.9 ± 2.0 |  |